Computed reactions, easiest found (gas phase, electronic energies; relative to separate molecules; products apart, ions in contact; closed-shell steps only; machine-learned potential)

product, barrier, reaction energy (kcal/mol)

From CCC#CNS.CN1C=CC1=O
CCC(=C=NS)C1CN(C)C1=O	18.6 ± 0.8	-58.5 ± 0.8
CCC(=C=NS)C1(O)C=CN1C	21.1 ± 0.8	-20.7 ± 0.8

* * *

From C[C@@H](CN)[C@@](C)(Cl)Br
Br.C=C(Cl)C(C)CN	46.5 ± 0.6	19.6 ± 0.6
Br.C/C(Cl)=C(/C)CN	47.4 ± 0.6	17.6 ± 0.6
C/C=C(/C)Br.C=N.Cl	48.6 ± 0.6	37.6 ± 0.6
C=C(Br)C(C)CN.Cl	52.4 ± 0.6	17.1 ± 0.6
C/C(Br)=C(\C)CN.Cl	54.8 ± 0.6	15.9 ± 0.6
C=C(C)C(C)(Cl)Br.N	66.5 ± 0.6	14.1 ± 0.6
CC(C)(Br)C(Cl)CN	70.8 ± 0.6	-4.7 ± 0.6
C=N.CCC(C)(Cl)Br	106.4 ± 0.6	21.3 ± 0.6

* * *

From CC(=O)/[O+]=C/CS
CC#[O+].CSC=O	49.5 ± 0.5	-7.1 ± 0.5
CC(=O)OC(C)=[SH+]	52.0 ± 0.5	-21.8 ± 0.5
CC#[O+].CC(=O)S	52.2 ± 0.5	-13.7 ± 0.5

* * *

From C/N=C(\C)[C@@]1(F)C[C@H](Cl)C1=O
CN/C(C)=C(/F)CC(Cl)=C=O	32.0 ± 0.8	13.3 ± 0.8

* * *

From OC/C(S)=C/CCS
C=CC(S)CO.C=S	46.6 ± 0.6	30.5 ± 0.6
OCC(=S)CCCS	52.1 ± 0.6	-2.9 ± 0.6
OC[C@@H](S)[C@@H]1CCS1	53.8 ± 2.1	-1.2 ± 0.6
C=CC(=S)CO.CS	63.1 ± 0.6	19.3 ± 0.6
C=C/C=C(\S)CO.S	74.6 ± 0.6	18.7 ± 0.6
CO.S=C=CCCS	89.8 ± 0.6	28.6 ± 0.6
C=O.S/C=C\CCS	91.4 ± 0.6	22.0 ± 0.6

* * *

From C=C[C@@H](O)[C@@H](C)[C@H](C)Cl
C=C[C@@H](O)[C@@H](C)C=C.Cl	56.8 ± 0.6	21.1 ± 0.6
C/C=C(\C)Cl.C/C=C\O	62.1 ± 0.7	20.7 ± 0.6
C[C@H]([C@@H]1O[C@H]1C)[C@H](C)Cl	68.9 ± 0.6	7.9 ± 0.6
C[C@@H]1[C@H](O)[C@@H](C)C[C@@H]1Cl	95.8 ± 0.6	-14.8 ± 0.6
C[C@H](Cl)[C@@H]1CCC[C@H]1O	106.5 ± 0.6	-17.3 ± 0.6

* * *

From C=C1CC(O)O1
CC(=O)CC=O	40.4 ± 0.2	-22.1 ± 0.2
C=C(O)CC=O	44.5 ± 0.2	-12.0 ± 0.2
C=C=O.C=CO	45.0 ± 0.2	12.7 ± 0.2
C=C(C)OC=O	57.1 ± 0.2	-19.2 ± 0.2
C=C1C=CO1.O	73.9 ± 0.3	29.6 ± 0.3

* * *

From CCN(C)C(C)C#CCO
C#CC(C)N(C)CC.C=O	89.8 ± 0.7	18.1 ± 0.7